Lowest calculated barriers found (gas phase, electronic energies; reactants and products apart)

product, barrier, reaction energy (kcal/mol)

CPOC#CO.OC(=C=S)CF
CPOC(=C=[OH+])/C([S-])=C(\O)CF	3.3 ± 0.8	-19.8 ± 2.3
CPOC(=C=O)/C(S)=C(\O)CF	3.6 ± 0.8	-68.8 ± 0.9
CPOC=C=O.OC(=C=S)CF	21.8 ± 0.9	-29.7 ± 0.8

CN.COC(=O)OC
CNC(=O)OC.CO	37.2 ± 0.6	-3.9 ± 0.6
CNC(O)(OC)OC	42.0 ± 0.6	5.3 ± 0.6
CNC.COC(=O)O	59.5 ± 0.6	-3.9 ± 0.6
C=N.COC(O)OC	60.5 ± 0.6	30.2 ± 0.6
COC(O)(CN)OC	83.6 ± 0.6	6.3 ± 0.6

C[C@@]1(N)CN=N[C@]1(C)[SiH3]
CC1=C(C)N=NC1.N[SiH3]	38.1 ± 0.6	-4.4 ± 0.6
C[C@@]1(N)C[C@]1(C)[SiH3].N#N	41.9 ± 2.1	-29.9 ± 0.7
C[C@@]1(N)CN=[NH+][C@]1(C)[SiH2-]	57.2 ± 0.7	39.9 ± 2.1
C[C@@]1(N)CNN2[SiH2][C@@]21C	59.8 ± 0.6	18.4 ± 0.6
CC(=N)CN/N=C(\C)[SiH3]	63.2 ± 0.6	9.0 ± 0.7
C.CC1(N)C=NN=C1[SiH3]	76.8 ± 0.6	14.1 ± 0.6
CC(=N)C/N=N\C(C)[SiH3]	95.8 ± 0.6	21.4 ± 0.6

C=CC(=C)C.COC(=O)OCCO
C/C=C(/C)CC(O)COC(=O)OC	50.7 ± 2.1	-24.1 ± 0.5